Easiest reactions found, calculated (gas phase, electronic energies; products apart; closed-shell steps only; machine-learned potential)

reaction, barrier, reaction energy (kcal/mol)
NCC=C1CC1>>C=CC1=CC1.N,62.5 ± 0.5,+24.6 ± 0.4
NCC=C1CC1>>[CH-]1C[NH2+]C12CC2,70.5 ± 0.4,+68.3 ± 0.4
NCC=C1CC1>>C=C/C=C\CN,76.9 ± 2.0,-18.6 ± 0.4